Calculated reaction energies (electronic energies, gas phase; reactants and products apart; closed-shell steps only)

reactant: CSC(=O)CC1CO1.P
product: CS[C@](O)(P)C[C@H]1CO1
reaction energy: -3.7 ± 0.6 kcal/mol

reactant: CSC(=O)CC1CO1.P
product: CS.O=C(P)CC1CO1
reaction energy: 9.3 ± 0.6 kcal/mol

reactant: CSC(=O)CC1CO1.P
product: CSP.O=CCC1CO1
reaction energy: 2.7 ± 0.6 kcal/mol

reactant: CSC(=O)CC1CO1.P
product: CS[C@H](C[C@@H]1CO1)OP
reaction energy: -8.3 ± 0.6 kcal/mol

reactant: CSC(=O)CC1CO1.P
product: CS[C@H](C[C@H]1CO1)OP
reaction energy: -8.8 ± 0.6 kcal/mol

* * *

reactant: CC/C(N)=C(\F)CB(C)S
product: C=C(F)C(=N)CC.CBS
reaction energy: 27.3 ± 0.7 kcal/mol

reactant: CC/C(N)=C(\F)CB(C)S
product: CCC(=N)C(F)CB(C)S
reaction energy: -3.0 ± 0.7 kcal/mol

reactant: CC/C(N)=C(\F)CB(C)S
product: CB(S)CC/C(N)=C(/C)F
reaction energy: 0.1 ± 0.7 kcal/mol

* * *

reactant: CC1=NSOC1.O=C1CC1(F)F
product: C=C1COSN1C1(O)CC1(F)F
reaction energy: -16.0 ± 0.8 kcal/mol

reactant: CC1=NSOC1.O=C1CC1(F)F
product: CC1(OC2=CC2(F)F)COSN1
reaction energy: -4.2 ± 0.9 kcal/mol

reactant: CC1=NSOC1.O=C1CC1(F)F
product: CC1=COSN1C1(O)CC1(F)F
reaction energy: -18.4 ± 0.9 kcal/mol

reactant: CC1=NSOC1.O=C1CC1(F)F
product: O=CCC(F)(F)CC1=NSOC1
reaction energy: -59.0 ± 0.8 kcal/mol

* * *

reactant: CN/C(=C/CCO)N=O
product: CNC(/C=C\CO)=N/O
reaction energy: -13.8 ± 0.6 kcal/mol

reactant: CN/C(=C/CCO)N=O
product: CNC1=NOC1CCO
reaction energy: -2.6 ± 0.6 kcal/mol

reactant: CN/C(=C/CCO)N=O
product: CNC1=[N+]([O-])OCCC1
reaction energy: 12.8 ± 0.7 kcal/mol

reactant: CN/C(=C/CCO)N=O
product: CNC1=NOC(CO)C1
reaction energy: -27.7 ± 0.6 kcal/mol

reactant: CN/C(=C/CCO)N=O
product: CN[C@H](N=O)[C@H]1CCO1
reaction energy: 19.0 ± 0.7 kcal/mol

* * *

reactant: CCCOOC(C)=O
product: CC(=O)O.CCC=O
reaction energy: -55.8 ± 0.3 kcal/mol

reactant: CCCOOC(C)=O
product: CC(=O)O.CC1CO1
reaction energy: -33.6 ± 0.3 kcal/mol

reactant: CCCOOC(C)=O
product: CCOCOC(C)=O
reaction energy: -53.2 ± 0.3 kcal/mol

reactant: CCCOOC(C)=O
product: C=C(O)OOCCC
reaction energy: 24.4 ± 0.3 kcal/mol

* * *

reactant: C=CC(=C)C.CSC(=O)CC(F)(F)F
product: C=C[C@H](C)C[C@H](C(=O)SC)C(F)(F)F
reaction energy: -20.8 ± 1.0 kcal/mol